[4+2] cycloaddition: 6 computed examples (gas phase, electronic energies; relative to separate molecules; ±0.8 kcal/mol)

reaction energy in kcal/mol
C=CC(N)(O)F.O=C=C1N=N1 | N[C@](O)(F)[C@@H]1CN2N=C2C1=O | -33.8
C=CC(=N)CO.CC#CN(C)O | CC1=C(N(C)O)CC=C(CO)N1 | -60.1
C#C/C(C)=N/O.C=CP | CC1=C=CCC(P)N1O | -4.6
C=C(F)C#CC.N=C(F)C#CS | CC1=C=C(F)CC(C(=N)F)=C1S | -41.0
C#C/C(C)=N/O.C=CP | CC1=C=CC(P)CN1O | -4.6
CC1=CC(=N)C1.N=CSC1CC1 | C[C@]12C=C(C1)N[C@@H](SC1CC1)N2 | +37.2